Loss of ketene, calculated reaction energy and barrier (gas phase, electronic energies; products apart; closed-shell steps only; machine-learned potential, ±0.6 kcal/mol)

reaction energy, barrier in kcal/mol
C=C(S)/C=C(\C)CC(=C)O | C=C(C)CC(=C)S.C=C=O | 17.0 | 46.6
C=COC(=C=CC)O[SiH3] | C=C=O.CCC#CO[SiH3] | 13.4 | 52.5
C=COC/C=N/C | C=C=O.C=CNC | 6.7 | 59.5
CC(=O)C1C=CCCC1 | C1=CCCCC1.C=C=O | 28.9 | 74.5
CC(=O)OC1CC=CCC1 | C=C=O.OC1CC=CCC1 | 41.0 | 77.2
C=C(S)/C=C(\C)CC(=C)O | C=C(S)C=C(C)C.C=C=O | 15.9 | 91.2